Calculated reactions, lowest barriers found (gas phase, electronic energies; ±3 kJ/mol)

# CCCOC#C/N=C(\C)CCl

| product | barrier (kJ/mol) | reaction energy (kJ/mol) |
|---|---|---|
| C=C(CCl)N=C=COCCC | 196 | -30 |
| C=C(C)N=C=C(Cl)OCCC | 247 | -30 |
| CCCOC#CN/C(C)=C/Cl | 269 | 28 |